Easiest reactions found, calculated (electronic energies, gas phase; relative to separate molecules; machine-learned potential, ±3 kJ/mol)

Reactions of C=C1N[C@]1(C)C(C)(C)[C@H](C)N
  C=C(N)C(=C)C(C)(C)C(C)N   barrier 216 kJ/mol; ΔE -72 kJ/mol
  C=C=N[C@@H](C)C(C)(C)[C@H](C)N   barrier 241 kJ/mol; ΔE -50 kJ/mol
  C[C@H](N)[C@]1(C)CC[C@@H]2N[C@@]21C   barrier 500 kJ/mol; ΔE -111 kJ/mol


Reactions of C=C1C2=CC12.C=C=C1NNS1
  C=C(C1=NNS1)[C@H]1[C@@H]2C(=C)[C@H]12   barrier 13 kJ/mol; ΔE -373 kJ/mol  (addition)